Computed reactions, easiest found (gas phase, no zero-point energy; reactants and products apart)

Start: C#CC(=C)C.C#N

| product | barrier (eV) | reaction energy (eV) | kind |
|---|---|---|---|
| CC1=C=CC=NC1 | 1.42 ± 0.02 | 0.07 ± 0.02 | [4+2] cycloaddition |
| C#CC(=C)CC=N | 1.45 ± 0.02 | -0.32 ± 0.02 | addition |
| CC1=C=CN=CC1 | 1.55 ± 0.02 | 0.17 ± 0.02 | [4+2] cycloaddition |
| CC(C)=C=CC#N | 1.83 ± 0.02 | -1.34 ± 0.02 | addition |
| C=C=C(C)CC#N | 2.01 ± 0.02 | -1.25 ± 0.02 | addition |


Start: C#N.C/C=C/c1ccc(N)cc1

| product | barrier (eV) | reaction energy (eV) | kind |
|---|---|---|---|
| C=CC(C=N)c1ccc(N)cc1 | 1.54 ± 0.04 | -0.16 ± 0.04 | addition |
| CC(C#N)/C=C1/C=CC(N)=CC1 | 1.91 ± 0.04 | 0.16 ± 0.04 | addition |
| C/C=C/[C@@]12C=C[C@@](N)(C=C1)C=N2 | 2.08 ± 0.04 | 1.29 ± 0.04 | [4+2] cycloaddition |
| C/C=C/C1=CCC(N)=CC1C#N | 2.34 ± 0.04 | 0.14 ± 0.04 | addition |
| C/C=C/[C@@H]1C=C[C@@](N)(C#N)C=C1 | 2.34 ± 0.04 | 0.71 ± 0.04 | addition |


Start: C#N.C/C=C\C(F)F

| product | barrier (eV) | reaction energy (eV) | kind |
|---|---|---|---|
| CC(C=N)C=C(F)F | 1.90 ± 0.03 | -0.23 ± 0.02 | addition |
| C=CC(N=C)C(F)F | 2.00 ± 0.02 | -0.06 ± 0.02 | addition |
| C=NC(C)C=C(F)F | 2.16 ± 0.02 | 0.06 ± 0.02 | addition |


Start: C#N.C=C(C)OC

| product | barrier (eV) | reaction energy (eV) | kind |
|---|---|---|---|
| C=C(CC=N)OC | 1.51 ± 0.02 | -0.28 ± 0.02 | addition |
| C/N=C\CC(C)=O | 3.02 ± 0.09 | -0.88 ± 0.02 |  |
| C=C(C)C#N.CO | 3.18 ± 0.02 | -0.33 ± 0.02 |  |


Start: C#N.C/C=C/C1CCC1

| product | barrier (eV) | reaction energy (eV) | kind |
|---|---|---|---|
| CC(C=N)C=C1CCC1 | 1.53 ± 0.03 | -0.36 ± 0.03 | addition |
| C=CC(C=N)C1CCC1 | 1.58 ± 0.03 | -0.29 ± 0.03 | addition |
| C=NC(C)C=C1CCC1 | 1.84 ± 0.03 | -0.05 ± 0.03 | addition |
| C=CC(N=C)C1CCC1 | 1.89 ± 0.03 | 0.01 ± 0.03 | addition |
| CC1/C=N\CCC/C=C/1 | 2.62 ± 0.03 | -0.28 ± 0.03 |  |
| CC1/C=C/CCC/C=N\1 | 2.69 ± 0.03 | -0.37 ± 0.03 |  |


Start: C#N.C=C(C)c1cccs1

| product | barrier (eV) | reaction energy (eV) | kind |
|---|---|---|---|
| CC1=C2SC=CC2N=CC1 | 1.29 ± 0.03 | -0.27 ± 0.03 | [4+2] cycloaddition |
| C=C(CC=N)c1cccs1 | 1.40 ± 0.03 | -0.28 ± 0.03 | addition |
| C/C(CC#N)=C1/CC=CS1 | 1.71 ± 0.03 | -0.37 ± 0.03 | addition |
| C=C(C)[C@]12C=C[C@H](C=N1)S2 | 1.79 ± 0.03 | 0.92 ± 0.03 | [4+2] cycloaddition |
| CC(C)=C1SC=CC1C#N | 1.91 ± 0.03 | -0.33 ± 0.03 | addition |